Loss of hydrogen cyanide: 5 computed examples (electronic energies, gas phase; products apart; closed-shell steps only; from a machine-learned potential, ±0.6 kcal/mol)

(barrier, reaction energy; kcal/mol)
- C=NO[C@@H]1CCC[C@H]1N → C#N.N[C@@H]1CCC[C@H]1O: 60, -25
- CC1(CC=N)CCC(=O)C1 → C#N.CC1(C)CCC(=O)C1: 103, 7
- CN/C=C\C(Br)C#N → C#N.C/N=C/C=C\Br: 54, 24
- CC1(C=N)CCCOC1 → C#N.CC1CCCOC1: 101, 9
- CC(C)(C=N)CCN → C#N.CC(C)CCN: 101, 10